Isomers, calculated energies in kcal/mol (electronic energies, gas phase; best shapes found; from a machine-learned potential)

C=CC=C=C=S < S=C=C1C=CC1 < S=C1[C@H]2C=C[C@@H]12 < S=CC1=CC=C1 < C1=CC2=C(C1)S2
0.0, 3.9 ± 0.4, 26.5 ± 0.5, 27.2 ± 2.0, 28.3 ± 0.4

---

CC1=C(C)CC(C(=O)P)=C1 < CC1=CC(C(=O)P)=CC1C < CC1=C(C)CC(C(O)=P)=C1 < C=C1CC(C(=O)P)C=C1C < CC1=C(C)CC2(C1)PC2=O
0.0, 4.1 ± 0.7, 4.8 ± 0.7, 5.5 ± 0.7, 17.2 ± 0.7

---

C=C(F)C(=O)CC < C=C(O)/C(F)=C\C < C=C(F)C(=C)OC ≈ C=C1OCC1(C)F < COC1=C(F)CC1 < C=[O+][C-](C)C(=C)F
0.0, 10.9 ± 0.5, 19.6 ± 0.5, 19.6 ± 0.5, 30.0 ± 0.5, 61.6 ± 0.5

---

CC/N=C(\C)C(C)=O < CC/N=C(\C)C1CO1 < CCN/C(C)=C1\CO1
0.0, 29.1 ± 0.6, 43.7 ± 0.6